Computed reactions, easiest found (electronic energies, gas phase; products apart; ±0.5 kcal/mol)

**C/C=C(\O)C[SiH2]C**

| product | barrier (kcal/mol) | reaction energy (kcal/mol) | kind |
|---|---|---|---|
| C=C=CC.C[SiH2]O | 53.8 | 7.7 |  |
| CCC(=O)C[SiH2]C | 61.9 | -11.7 | [1,3] hydrogen shift |
| CC=C=C[SiH2]C.O | 75.8 | 25.9 | loss of water |
| C/C=C(/C)O[SiH2]C | 81.7 | -22.6 |  |
| CC=C=O.C[SiH2]C | 86.4 | 17.3 |  |